Loss of methanol, calculated reaction energy and barrier (electronic energies, gas phase; products apart; closed-shell steps only; ±2 kJ/mol)

reaction energy, barrier in kJ/mol
CO/C(O)=C(\S)C#CF>>CO.O=C=C(S)C#CF  102  186
CO[C@]1(C)COCC[C@@H]1C>>C=C1COCCC1C.CO  84  277
CO[C@]1(C)O[C@H]1Br>>C=C1OC1Br.CO  143  332
CO[C@](O)(Cl)[C@H](C)Cl>>CC(Cl)C(=O)Cl.CO  48  181
C=NCCOC(C)OC>>C=COCCN=C.CO  87  283
CCC(CC)(CC)OC>>CC=C(CC)CC.CO  66  273